Calculated relative energies of isomers, kJ/mol (gas phase, electronic energies; best shapes found)

isomer,energy
C=C(CON)C(N)=O,0
C=C1CONC1(N)O,44 ± 2
C[C@@]12CON[C@]1(N)O2,85 ± 2

isomer,energy
C=C/C(C=O)=N/O,0
C=CC1=NOC1O,48 ± 2
C=C/C(=C/O)N=O,49 ± 2
O=NC1=CCC1O,127 ± 9

isomer,energy
C=C1/C(=C\N)CCC1C,0
C=C(C=C=N)C(C)CC,91 ± 3
CCC(C)C(C)=C=C=N,140 ± 3
C=C(C#CN)C(C)CC,141 ± 3

isomer,energy
C=C(C#N)NC(=S)Br,0
N#CC1(Br)CSC1=N,17 ± 2
N#CC1(C(=N)Br)CS1,27 ± 2
N#C[C-]1CSC(Br)=[NH+]1,104 ± 3
N#C[C@@]12CS[C@]1(Br)N2,111 ± 2
N#CC1(CS)N=C1Br,130 ± 2

isomer,energy
BN(C)CN(C)C,0
CN(C)C[NH+]1[BH2-]C1,102 ± 2
[BH3-][N+](=C)CN(C)C,125 ± 2

isomer,energy
CCC(O)C(=N)OC,0
CCC(N)(C=O)OC,30 ± 2
CO[C@@]1(N)CC[C@H]1O,70 ± 2